[1,5] hydrogen shift, calculated (electronic energies, gas phase; closed-shell steps only; machine-learned potential)

(barrier, reaction energy; kJ/mol)
CC(C)OC(=O)Cc1ccco1 | CC(C)OC(=O)/C=C1\C=CCO1 | 359 ± 2 | 31 ± 2
C=C(N=C=N)/C(=C\C)CC | C/C=C(CC)\C(C)=N\C#N | 209 ± 3 | -42 ± 3
CN1C=CNC(=C=O)C1 | C=[N+]1C=CN/C(=C\[O-])C1 | 155 ± 3 | 39 ± 3
[OH2+]CCc1ccccc1 | OCCC1=C[CH+]C=CC1 | 43 ± 2 | 24 ± 2
C=C/N=C(\NOC)OC | C/C=N\C(=N\OC)OC | 115 ± 3 | -11 ± 3
C=C/C(=N\N=C)P(O)CSS | C=C=C(/N=N\C)P(O)CSS | 242 ± 3 | 122 ± 3
C/C=N/C1=CCC=C1N | C/C=N/C1=C(N)CC=C1 | 142 ± 3 | -2 ± 3
CC#CC(N)C(=S)N(C)C | C=C=[C-]C([NH3+])C(=S)N(C)C | 230 ± 3 | 197 ± 3
C=Cc1cn[nH]n1 | C=Cc1cnn[nH]1 | 225 ± 2 | 18 ± 2
CC(CCO)OC(=O)Cc1cccs1 | CC(CCO)OC(=O)/C=C1/C=CCS1 | 412 ± 4 | 38 ± 4